Lowest calculated barriers found (gas phase, no zero-point energy; reactants and products apart; closed-shell steps only; from a machine-learned potential)

From CC1(F)CCCC1=C=O

| product | reaction energy (kJ/mol) | barrier (kJ/mol) |
|---|---|---|
| CC1=C(C(=O)F)CCC1 | -83 ± 3 | 177 ± 3 |
| C=C1CCCC1=C=O.F | +66 ± 3 | 203 ± 3 |
| CC1=CCCC1=C=O.F | +55 ± 3 | 209 ± 3 |
| C=C(F)CCCC#CO | +209 ± 3 | 292 ± 3 |
| C=C(F)CCCC=C=O | +87 ± 3 | 373 ± 3 |
| O=C1C[C@]2(F)CCC[C@@H]12 | +89 ± 3 | 391 ± 3 |

---

From C=C1CC1(Br)OC

| product | reaction energy (kJ/mol) | barrier (kJ/mol) |
|---|---|---|
| COC1=C(CBr)C1 | +46 ± 2 | 186 ± 2 |
| C=C(Br)C(=C)OC | -98 ± 2 | 202 ± 2 |
| Br.C=C1C=C1OC | +135 ± 2 | 204 ± 2 |
| C=O.CC1=C(Br)C1 | +93 ± 2 | 268 ± 2 |
| C=C1C=C1Br.CO | +150 ± 2 | 313 ± 2 |
| COCC1=C(Br)C1 | +67 ± 2 | 352 ± 3 |

---

From C=C1OC(C)=C1OC

| product | reaction energy (kJ/mol) | barrier (kJ/mol) |
|---|---|---|
| C=C=C(OC)C(C)=O | -66 ± 2 | 120 ± 1 |

---

From CNC(C)NO.[O+]#C[B-]1=CCC1

| product | reaction energy (kJ/mol) | barrier (kJ/mol) |
|---|---|---|
| CC1N(C)C(=O)[B-]2(CCC2)[NH+]1O | -288 ± 4 | 54 ± 4 |
| CC/C=[B-](/C#[O+])N(C)C(C)NO | -198 ± 4 | 178 ± 4 |

---

From C=C=C(O)N(N)CON

| product | reaction energy (kJ/mol) | barrier (kJ/mol) |
|---|---|---|
| C=CC(=O)N(N)CON | -162 ± 3 | 135 ± 3 |
| C=C=C=O.NNCON | +72 ± 3 | 333 ± 3 |

---

From C=C(F)/N=N/C(C)=C/Cl

| product | reaction energy (kJ/mol) | barrier (kJ/mol) |
|---|---|---|
| CC1=NN=C(F)CC1Cl | -104 ± 3 | 160 ± 9 |

---

From O=C1SNC1F.OC1=C(F)SC1

| product | reaction energy (kJ/mol) | barrier (kJ/mol) |
|---|---|---|
| O=C1CS[C@]1(F)[C@]1(O)SN[C@H]1F | -106 ± 4 | 77 ± 4 |
| OC1(O[C-]2[S+]3NC23F)CSC1F | -16 ± 4 | 187 ± 4 |
| O=C1CSC1F.O=C1SNC1F | -63 ± 4 | 217 ± 4 |

---

From C=CCC(=O)C(C)N

| product | reaction energy (kJ/mol) | barrier (kJ/mol) |
|---|---|---|
| C[C@H]1CC(=O)[C@@H](C)N1 | -65 ± 2 | 238 ± 2 |
| CC1NCCCC1=O | -60 ± 2 | 255 ± 2 |
| C=C/C=C(\O)C(C)N | +23 ± 2 | 280 ± 2 |
| C[C@H](N)[C@@H]1C=CCO1 | +16 ± 2 | 288 ± 9 |